Lowest calculated barriers found (gas phase, no zero-point energy; reactants and products apart; closed-shell steps only)

reaction, barrier, reaction energy (kcal/mol)
CC#CB/C(CCF)=C(\N)O -> CC#CB/C(CCF)=C(\[NH3+])[O-] | 36 ± 1 | 11 ± 1
CC#CB/C(CCF)=C(\N)O -> CC#CB/C(=C/C)C(N)=O.F | 47 ± 1 | -3 ± 1
CC#CB/C(CCF)=C(\N)O -> CC#CBC(=C=N)CCF.O | 53 ± 1 | 25 ± 1
CNC[C@@](C)(OC)[C@@H]1NO1 -> CNCC(C)OC.N=C=O | 39 ± 2 | -54 ± 1
CNC[C@@](C)(OC)[C@@H]1NO1 -> CNCC(C)(OC)C(N)=O | 44 ± 2 | -66 ± 1
CNC[C@@](C)(OC)[C@@H]1NO1 -> CNC/C(C)=C1/NO1.CO | 82 ± 1 | 27 ± 1
c1coc(-c2ccncc2)c1 -> C1=CC2=C(O1)C1=CCN=CC12 | 143 ± 1 | 73 ± 1
C=CN(C)C.COC(=O)CS -> COC(=O)CSC(C)N(C)C | 15 ± 1 | -22 ± 1
C=CN(C)C.COC(=O)CS -> CO/C(=C/S)OC(C)N(C)C | 30 ± 1 | 9 ± 1
C=CN(C)C.COC(=O)CS -> CO/C(=C\S)OCCN(C)C | 55 ± 1 | 17 ± 1
C=CN(C)C.COC(=O)CS -> C=CN(C)CC(=O)CS.CO | 79 ± 1 | 12 ± 1
C=CN(C)C.COC(=O)CS -> C=C(N(C)C)C(O)(CS)OC | 81 ± 1 | 0 ± 1